Calculated reactions, lowest barriers found (electronic energies, gas phase; reactants and products apart; closed-shell steps only; machine-learned potential)

# CO/C(C)=C(/[C@@H](C)F)[C@H](N)O
1. CO/C(C)=C(\C=O)C(C)F.N; barrier 1.75 ± 0.03 eV   reaction energy 0.22 ± 0.03 eV  (loss of ammonia)
2. CO/C(C)=C(\C=N)C(C)F.O; barrier 2.55 ± 0.03 eV   reaction energy 0.35 ± 0.03 eV  (loss of water)
3. CO/C(C)=C/C(C)F.NC=O; barrier 3.01 ± 0.03 eV   reaction energy -0.20 ± 0.03 eV
# C=CCC1(C)CC(O)=CS1
1. C=CC.Cc1cc(O)cs1; barrier 2.13 ± 0.03 eV   reaction energy 0.20 ± 0.03 eV  (loss of propene)
2. C[C@]12CCC[C@H](S1)C(=O)C2; barrier 2.44 ± 0.03 eV   reaction energy -1.37 ± 0.03 eV
3. C=CCC(=C)C/C(O)=C\S; barrier 2.55 ± 0.09 eV   reaction energy 0.82 ± 0.03 eV
4. C=CCC1(C)CC(=O)CS1; barrier 2.81 ± 0.03 eV   reaction energy -0.48 ± 0.03 eV  ([1,3] hydrogen shift)
5. C=CCC(=C)CC(O)C=S; barrier 3.14 ± 0.09 eV   reaction energy 0.94 ± 0.03 eV
6. C=CC1SC(C)(C)C=C1O; barrier 5.73 ± 0.03 eV   reaction energy -0.13 ± 0.03 eV
# CCC(O)(CCl)N=O
1. CCC(O)(Cl)CN=O; barrier 1.86 ± 0.09 eV   reaction energy 0.04 ± 0.02 eV
2. C=C.O/N=C(\O)CCl; barrier 1.89 ± 0.02 eV   reaction energy 0.33 ± 0.02 eV  (loss of ethylene)
3. CC/C(O)=[N+](\[O-])CCl; barrier 2.19 ± 0.02 eV   reaction energy 0.12 ± 0.02 eV  ([1,2] shift of a group)
4. CC/C(=C\Cl)N=O.O; barrier 3.11 ± 0.02 eV   reaction energy 0.63 ± 0.02 eV  (loss of water)
5. CC/C(=C/Cl)N=O.O; barrier 3.26 ± 0.02 eV   reaction energy 0.80 ± 0.03 eV  (loss of water)
6. CCC(=O)CCl.N=O; barrier 3.77 ± 0.09 eV   reaction energy 0.88 ± 0.09 eV
7. CC.O=NC(=O)CCl; barrier 4.12 ± 0.02 eV   reaction energy 1.04 ± 0.09 eV  (loss of ethane)
# C[C@H]1SC[C@H]1C=O
1. C=CSC/C=C/O; barrier 2.42 ± 0.02 eV   reaction energy 0.56 ± 0.02 eV
2. C/C=C\C=O.C=S; barrier 2.46 ± 0.09 eV   reaction energy 1.20 ± 0.02 eV  (retro-[2+2] cycloaddition)
3. CC1SC/C1=C/O; barrier 3.10 ± 0.02 eV   reaction energy 0.35 ± 0.02 eV  ([1,3] hydrogen shift)
4. C=O.CC1C=CS1; barrier 3.22 ± 0.02 eV   reaction energy 1.38 ± 0.02 eV  (loss of formaldehyde)
# C=C=C1CP1.CN1C=C1N
1. C=C1[C@H](/C(N)=N/C)[C@@]12CP2; barrier 0.55 ± 0.03 eV   reaction energy -3.69 ± 0.03 eV
# NCCNC=O.O=C/N=C1/CP1
1. O=CNCCNC1(/N=C\O)CP1; barrier 0.17 ± 0.04 eV   reaction energy -1.11 ± 0.04 eV  (addition)
# CCN(O)CC(O)(O)C(C)=O
1. CCN1CC(O)(O)C(C)(O)O1; barrier 1.65 ± 0.03 eV   reaction energy -0.20 ± 0.03 eV
2. C/C=N/CC(O)(O)C(C)=O.O; barrier 2.65 ± 0.03 eV   reaction energy -1.13 ± 0.03 eV  (loss of water)
3. CC/N=C/C(O)(O)C(C)=O.O; barrier 2.66 ± 0.03 eV   reaction energy -1.03 ± 0.03 eV  (loss of water)
4. CCN(O)/C=C(\O)C(C)=O.O; barrier 2.93 ± 0.03 eV   reaction energy 0.57 ± 0.03 eV  (loss of water)
# C=C(C(C)OC)C(C)(C)OC
1. C=O.COC(C)C(C)=C(C)C; barrier 2.06 ± 0.02 eV   reaction energy 0.42 ± 0.02 eV  (loss of formaldehyde)
2. C=CC(=C)C(C)(C)OC.CO; barrier 3.04 ± 0.02 eV   reaction energy 0.70 ± 0.02 eV  (loss of methanol)
3. C/C=C(\COC)C(C)(C)OC; barrier 3.43 ± 0.09 eV   reaction energy 0.11 ± 0.02 eV  ([1,3] shift of a group)
4. C=C(C(CC)OC)C(C)(C)O; barrier 4.51 ± 0.09 eV   reaction energy -0.50 ± 0.02 eV
# CC12CC(=S)ON1P2Cl
1. C=C(C)/N=P/Cl.O=C=S; barrier 0.95 ± 0.03 eV   reaction energy -1.88 ± 0.03 eV
2. CC12C=C(S)ON1P2Cl; barrier 2.65 ± 0.03 eV   reaction energy 0.40 ± 0.03 eV  ([1,3] hydrogen shift)
# CC(F)C(=O)Br.CONB(C)C
1. CO[NH+](C(=O)C(C)F)[B-](C)(C)Br; barrier 0.78 ± 0.04 eV   reaction energy -0.31 ± 0.04 eV
2. C.CONB(C)CC(F)C(=O)Br; barrier 2.63 ± 0.04 eV   reaction energy -0.09 ± 0.04 eV
# CC1[SiH2]/C1=C\Cl
1. C#CC(C)[SiH2]Cl; barrier 1.49 ± 0.02 eV   reaction energy -1.81 ± 0.02 eV
# CCC(=O)C1=NC(=O)CC1
1. C/C=C(/[O-])C1=[NH+]C(=O)CC1; barrier 2.47 ± 0.03 eV   reaction energy 1.21 ± 0.09 eV  ([1,4] hydrogen shift)
2. C=CC(N=C=O)C(=O)CC; barrier 3.24 ± 0.03 eV   reaction energy 0.52 ± 0.03 eV
3. CCC(=O)C1=NC(O)=CC1; barrier 3.38 ± 0.03 eV   reaction energy 0.46 ± 0.03 eV  ([1,3] hydrogen shift)
4. C=C(/N=C1\CO1)C(=O)CC; barrier 3.41 ± 0.03 eV   reaction energy 2.38 ± 0.03 eV  ([1,5] shift of a group)
5. CCC(=O)C(=N)CC=C=O; barrier 3.70 ± 0.03 eV   reaction energy 1.13 ± 0.03 eV
6. CCC(=O)C1=CCC(O)=N1; barrier 4.28 ± 0.03 eV   reaction energy 0.25 ± 0.03 eV  ([1,5] hydrogen shift)